Calculated reaction energies (electronic energies, gas phase; products apart; closed-shell steps only; machine-learned potential, ±0.6 kcal/mol)

# CCC(=O)C(F)N=O
1. CC=C=O.O/N=C/F; reaction energy 11.9 kcal/mol
2. CCC(=O)/C(F)=N\O; reaction energy -17.3 kcal/mol
3. C/C=C(\O)C(F)N=O; reaction energy 7.5 kcal/mol
4. CCN=O.O=C=CF; reaction energy 41.0 kcal/mol

* * *

# C=C[C@@H](CC)N1C[C@@H]1C
1. C/C=C/CC.CC1C=N1; reaction energy 27.1 kcal/mol
2. C/C=C/N1CC1C.C=C; reaction energy 26.2 kcal/mol
3. CC[C@@H]1CC[C@]2(C)CN12; reaction energy -21.2 kcal/mol

* * *

# CN1OCCC/C1=C/Br
1. C/N=C(/CBr)CCC=O; reaction energy -38.9 kcal/mol

* * *

# C[C@@]12C[C@@](C)(S1)C(N)=CS2
1. CC1=C(N)[CH-][S+]2SC2(C)C1; reaction energy 20.5 kcal/mol
2. C=C1CC(C)(S)C(N)=CS1; reaction energy 1.2 kcal/mol
3. C=C(C)S/C=C(/N)C(C)=S; reaction energy 17.6 kcal/mol

* * *

# CC[C@@H]1C[C@H]1S
1. CCCCC=S; reaction energy -6.7 kcal/mol
2. CCC(C)C=S; reaction energy -8.0 kcal/mol

* * *

# C=C(CO)OC(F)C=S
1. O=C(CO)CS/C=C\F; reaction energy -16.6 kcal/mol
2. O/C=C1/CSCC(F)O1; reaction energy -26.3 kcal/mol
3. C=C1COSCC(F)O1; reaction energy -3.1 kcal/mol
4. C[C@@]1(O[C@H](F)C=S)CO1; reaction energy 4.5 kcal/mol
5. CC(=O)CO.FC=C=S; reaction energy 14.1 kcal/mol

* * *

# C[C@@](O)(F)[C@]12CN=C[C@H]1C2
1. CC(=O)[C@]12CN=C[C@H]1C2.F; reaction energy 7.9 kcal/mol
2. C=C(O)[C@]12CN=C[C@H]1C2.F; reaction energy 21.0 kcal/mol
3. C=N/C=C\C(=C)C(C)(O)F; reaction energy 11.9 kcal/mol
4. C[C@@](O)(F)[C@H]1C=NC=CC1; reaction energy -6.5 kcal/mol
5. CC(=O)C1(F)CC=CNC1; reaction energy -8.4 kcal/mol
6. C=C(F)[C@]12CN=C[C@H]1C2.O; reaction energy 23.9 kcal/mol
7. C1=NC[C@@H]2C[C@H]12.CC(=O)F; reaction energy 8.0 kcal/mol
8. C.O=C(F)[C@]12CN=C[C@H]1C2; reaction energy 3.1 kcal/mol

* * *

# CCC(C)(CF)NO
1. CCC(C)(O)NCF; reaction energy -40.0 kcal/mol
2. CCNC(C)(O)CF; reaction energy -31.9 kcal/mol